Computed activation energies (electronic energies, gas phase; relative to separate molecules; closed-shell steps only)

From CC(=O)Cc1ccccn1.CNC
  CC(=O)CC1(N(C)C)C=CCC=N1   barrier 42.4 ± 0.9 kcal/mol
  CC(=O)CC1=NCC=CC1N(C)C   barrier 49.0 ± 0.9 kcal/mol
  CNCC1C=CCN=C1CC(C)=O   barrier 64.6 ± 0.9 kcal/mol
  CC(=O)CC1=CC(N(C)C)CC=N1   barrier 100.4 ± 1.0 kcal/mol

From C=C1CO[Si@@H](C)[Si@H]1C
  C[Si@@H]1OC[C@@H]2C[Si@@]21C   barrier 66.2 ± 2.1 kcal/mol
  C=[SiH][SiH](C)C(=C)CO   barrier 68.7 ± 0.6 kcal/mol
  C=C(C=O)[SiH](C)[SiH2]C   barrier 75.6 ± 0.6 kcal/mol
  C=C(C)[SiH](C)[Si](C)=O   barrier 83.7 ± 2.1 kcal/mol
  C[Si@@H]1[Si@@H]2C[C@@]1(C)CO2   barrier 96.9 ± 0.6 kcal/mol